Isomers by computed energy, kcal/mol (gas phase, no zero-point energy; best shapes found)

| isomer | energy |
|---|---|
| CCCCC(=O)NC | 0 |
| CCCO/C(C)=N\C | 25 ± 1 |
| C=C(NC)OCCC | 32 ± 1 |
| C=C([N-]C)[OH+]CCC | 90 ± 1 |

| isomer | energy |
|---|---|
| NC(=O)CC/C=C\Cl | 0 |
| N=C1CCCC(Cl)O1 | 3 ± 1 |
| N#CCCCC(O)Cl | 4 ± 1 |
| N=CCCCC(=O)Cl | 7 ± 1 |
| N=C(O)CC/C=C/Cl | 13 ± 1 |

| isomer | energy |
|---|---|
| C=C(CO)C1=C(O)C(C)=CC1 | 0 |
| COC/C=C1\CC=C(C)C1=O | 6 ± 1 |
| CC1=CCC(C2COC2)=C1O | 18 ± 1 |

| isomer | energy |
|---|---|
| C[C@@H]1CP2OCN1[C@@H]2C | 0 |
| C[C@@H]1CP[C@@H](C)N1C=O | 2 ± 1 |
| C=CPCC(C)NC=O | 18 ± 1 |
| C=CCPC(C)NC=O | 18 ± 1 |
| C/C=P/CC(C)/N=C\O | 30 ± 1 |
| C=CCPC(C)/N=C/O | 32 ± 1 |

| isomer | energy |
|---|---|
| C=C(C#N)/C=N/O | 0 |
| C#CC(=N)/C=N/O | 32 ± 1 |
| C=C1C(=N)/C1=N\O | 58 ± 1 |
| C=C1C(=N)C1N=O | 64 ± 1 |
| C=C=C([NH-])C=[N+]=O | 75 ± 2 |

| isomer | energy |
|---|---|
| OC1=C(F)SSCC1 | 0 |
| O=C(CCS)C(F)=S | 5 ± 1 |
| OC(CC=S)C(F)=S | 14 ± 1 |
| CCSSC(F)=C=O | 19 ± 1 |
| [OH+]=C(CC[S-])C(F)=S | 40 ± 2 |